Ring closure (ring of 5): 6 computed examples (gas phase, no zero-point energy; ±3 kJ/mol)

(barrier, reaction energy; kJ/mol)
- C=NN(C=C=O)C(=C)CC → C=N[N+]1=C(CC)CC([O-])=C1: 61, -32
- C=NN(C=C=O)C(=C)CC → C=C(CC)[N+]1=NCC([O-])=C1: 68, -78
- CC(=N)/C(=C\P)OC=S → CC1=[NH+]C([S-])O/C1=C/P: 69, 36
- N=C=C(N)/C=C/O → NC1=CC(O)N[C]1: 131, 5
- C#CN(NC)C(=C)O → CN[N+]1=C(O)CC=[C-]1: 143, 2
- C=C(C)CC(=O)/C=C(/C)[O-] → CC(=O)C1C[C-](C)CC1=O: 202, 162